Calculated reaction energies (gas phase, no zero-point energy; relative to separate molecules; products apart, ions in contact; closed-shell steps only; machine-learned potential)

CCC(O)[SiH2]F

| product | reaction energy (kJ/mol) |
|---|---|
| CCC[SiH](O)F | -220 ± 2 |
| CC[C@@H]1O[Si@@H]1F.[H][H] | 75 ± 2 |
| CC/C=[SiH]/F.O | 135 ± 2 |
| CC/C=[SiH]\F.O | 133 ± 2 |
| CC/C=[O+]\[SiH-]F.[H][H] | 220 ± 2 |
| CCC(=O)[SiH2]F.[H][H] | 100 ± 2 |
| CCC(O)=[SiH2].F | 327 ± 2 |
| CC.O=C[SiH2]F | 81 ± 2 |

C=C(S)C(C)CF

| product | reaction energy (kJ/mol) |
|---|---|
| CC(=S)C(C)CF | -20 ± 2 |
| C[C@@H](CF)[C@@H]1CS1 | -13 ± 2 |
| C[C@@H](CF)[C@H]1CS1 | -14 ± 2 |
| C=C(C)C(=C)S.F | 37 ± 2 |
| C=C=S.CCCF | 100 ± 2 |
| C[C@@H]1C[C@]1(S)CF | 26 ± 2 |
| C#CC(C)CF.S | 140 ± 2 |
| C=C=C(C)CF.S | 134 ± 2 |

C/N=C1\NON1OC.C=CC[SiH2]C

| product | reaction energy (kJ/mol) |
|---|---|
| C=N[C@@]1([C@@H](C)C[SiH2]C)NON1OC | -91 ± 4 |

CC1(O)SC(=C=N)CC1=S

| product | reaction energy (kJ/mol) |
|---|---|
| CC(=O)C(=S)CC(=S)C=N | -21 ± 3 |
| C[C@@]1(O)S[C@]2(C=N2)CC1=S | 58 ± 3 |
| C=C1SC(=C=N)CC1=S.O | 56 ± 3 |

CC(=O)[C@@H](N)[C@@H](O)F

| product | reaction energy (kJ/mol) |
|---|---|
| C/C(O)=C/N.O=CF | 79 ± 2 |
| CC(=O)C(N)C=O.F | 63 ± 2 |
| CC(=O)/C(N)=C\O.F | 52 ± 2 |
| C[C@@]1(O)N[C@H]1[C@@H](O)F | 108 ± 2 |
| C/C(O)=C(\N)C(O)F | 55 ± 2 |
| CC(=O)CN.O=CF | 54 ± 2 |

CCP1N=NC(C)S1

| product | reaction energy (kJ/mol) |
|---|---|
| C=C.CC1NN=PS1 | 102 ± 2 |
| CC.Cc1nnps1 | -12 ± 2 |
| C=CSP(CC)N=N | 100 ± 2 |

CO/C(=C/C(C)N)CCl

| product | reaction energy (kJ/mol) |
|---|---|
| CO/C(=[C-]/C(C)[NH3+])CCl | 264 ± 3 |
| C=C/C=C(\CCl)OC.N | 54 ± 3 |

C#C[C@@H](C)C(=O)[C@H](C)S

| product | reaction energy (kJ/mol) |
|---|---|
| C=C1S[C@@H](C)C(=O)[C@@H]1C | -148 ± 3 |
| Cc1ccoc1C(C)S | -130 ± 3 |
| C#C/C(C)=C(/O)C(C)S | 8 ± 3 |
| C=C=CC.CC(S)=C=O | 110 ± 3 |
| C#CC(C)/C(O)=C(\C)S | 28 ± 3 |

CCC1(CS)CCC1

| product | reaction energy (kJ/mol) |
|---|---|
| CCC/C(=C/S)CC | -23 ± 2 |
| C=C.C=C(CC)CS | 91 ± 2 |
| CCC/C(=C\S)CC | -24 ± 2 |
| C=S.CCC1CCC1 | 121 ± 2 |

COCC(/C=[S+]/C)CCl

| product | reaction energy (kJ/mol) |
|---|---|
| C[OH+]C/C(=C/SC)CCl | 1 ± 3 |
| C[OH+]CC(/C=C/Cl)SC | 34 ± 3 |
| C[C@@H]1S[O+](C)C[C@H]1CCl | 37 ± 3 |
| C[S+](C)[C@@H]1OC[C@H]1CCl | -23 ± 3 |
| C=C/C=[S+]/C.C=O.CCl | 57 ± 3 |

C=C(CCl)PC.F[C@@H]1C[C@@H]1S

| product | reaction energy (kJ/mol) |
|---|---|
| CP[C@](C)(CCl)S[C@H]1C[C@H]1F | -103 ± 3 |
| CP[C@H](CCl)CS[C@H]1C[C@H]1F | -97 ± 3 |

C/C=C(/C)C(S)N(O)S

| product | reaction energy (kJ/mol) |
|---|---|
| C/C=C(/C)C([S-])[NH+](O)S | 72 ± 3 |
| C/C=C(/C)C(S)N=S.O | -37 ± 9 |
| C/C=C(C)\C(S)=N/S.O | -138 ± 3 |
| C/C=C(/C)C(S)N=O.S | 57 ± 3 |
| CC[C@@]1(C)S[C@H]1N(O)S | -20 ± 3 |